Loss of hydrogen chloride, calculated barrier (electronic energies, gas phase; closed-shell steps only)

barrier in kJ/mol
C[C@]1(Cl)N[C@]1(O)Cl → CC1(Cl)NC1=O.Cl: 129 ± 2
NO[C@H](N)[C@@](O)(Cl)C=S → Cl.NOC(N)C(=O)C=S: 176 ± 3
O=C(Cl)CS → Cl.O=C1CS1: 164 ± 1
O=C(Cl)CCCl → Cl.O=C=CCCl: 195 ± 2
O=C(C#CCl)CCCl → C=CC(=O)C#CCl.Cl: 253 ± 2
C#CCC(=O)Cl → C#CC=C=O.Cl: 205 ± 2
O=C(Cl)CCc1ccccc1 → Cl.O=C=CCc1ccccc1: 195 ± 3
O=C(Cl)Cc1ccc(Cl)cc1 → Cl.O=C=Cc1ccc(Cl)cc1: 189 ± 3
CC(=O)CCC(=O)Cl → CC(=O)CC=C=O.Cl: 195 ± 2